Computed reactions, easiest found (gas phase, electronic energies; reactants and products apart; closed-shell steps only)

product, barrier, reaction energy (eV)

CCC(C)(CC)/C(C)=C/O
CCC(C)(CC)C(C)C=O	3.09 ± 0.02	-0.28 ± 0.02  ([1,3] hydrogen shift)

* * *

C=CC=C=C=N.N=C(F)C1=CC1
C=C/C=C(/C#N)C1(C(=N)F)CC1	0.32 ± 0.04	-3.95 ± 0.04  (addition)
N=C=C1C=CC[C@]2(C(=N)F)C[C@H]12	0.33 ± 0.04	-3.79 ± 0.04  ([4+2] cycloaddition)

* * *

CO[C@]12CC[C@H]1OC2
C=O.COC1=CCC1	2.80 ± 0.09	0.34 ± 0.01  (retro-[2+2] cycloaddition)